Computed reactions and their energies (electronic energies, gas phase; products apart; from a machine-learned potential)

From C=CC(F)OC(C)=O

| product | reaction energy (kcal/mol) |
|---|---|
| CC(=O)OC/C=C/F | 4.7 ± 0.6 |
| CC(=O)OC/C=C\F | 4.8 ± 0.6 |
| C=C1O[C@@H](C)[C@@H](F)O1 | 9.9 ± 0.6 |
| C=C=CF.CC(=O)O | 35.1 ± 0.6 |
| C=C1OCCC(F)O1 | 15.2 ± 0.6 |
| C[C@@]12C[C@@H](O1)[C@H](F)O2 | 23.7 ± 0.6 |
| CC1(O)CC=C(F)O1 | 5.8 ± 0.6 |

From C=CC(CN)OC(C)=O

| product | reaction energy (kcal/mol) |
|---|---|
| C=C[C@@H]1CN[C@@](C)(O)O1 | 6.5 ± 0.6 |
| CC(=O)OC/C=C/CN | 1.4 ± 0.6 |
| CC(=O)OC/C=C\CN | 2.5 ± 0.6 |
| C/C=C/OC(C)=O.C=N | 22.0 ± 0.6 |
| C=C=CCN.CC(=O)O | 26.2 ± 0.6 |
| C=CC(CN)OC(=C)O | 26.5 ± 0.6 |
| C=C1OCCC(CN)O1 | 16.8 ± 0.6 |
| CC(=O)OC1CCNC1 | -11.5 ± 0.6 |
| C=CCOC(C)=O.C=N | 24.6 ± 0.6 |

From C=CC(O)OC(=O)COC(F)(F)F

| product | reaction energy (kcal/mol) |
|---|---|
| C=CC=O.O=C(O)COC(F)(F)F | 9.6 ± 0.9 |
| C=C=CO.O=C(O)COC(F)(F)F | 34.4 ± 0.9 |
| CC(C=O)OC(=O)COC(F)(F)F | -4.4 ± 0.9 |
| C=CC(O)O.O=C=COC(F)(F)F | 51.1 ± 0.9 |

From C#CC(C=C)OC(C)=O

| product | reaction energy (kcal/mol) |
|---|---|
| C#C/C=C/COC(C)=O | -5.4 ± 0.4 |
| C=CC=C=COC(C)=O | -4.5 ± 0.4 |
| CC(=O)OC1=CCC=C1 | -37.4 ± 0.4 |
| C#CC(O)C=C.C=C=O | 38.6 ± 0.4 |

From C=C[C@@H](Br)OC(=O)C[C@H]1CO1

| product | reaction energy (kcal/mol) |
|---|---|
| O=C(CC1CO1)OC/C=C\Br | 1.0 ± 0.8 |
| C=CC(Br)OC(=O)CC(C)=O | -27.5 ± 0.8 |

From C=CC(OC(=O)CC1CC1)B(O)O

| product | reaction energy (kcal/mol) |
|---|---|
| O=C(CC1CC1)OC/C=C/B(O)O | 0.6 ± 0.9 |
| OB(O)OC1(CC2CC2)CC=CO1 | -24.2 ± 0.9 |
| OB(O)C1=CCC(O)(CC2CC2)O1 | -2.1 ± 0.9 |
| C=CC(OC(=O)C/C=C/C)B(O)O | -5.7 ± 0.9 |
| OB(O)C1CCO/C(=C/C2CC2)O1 | 15.1 ± 0.9 |
| C=CC(O/C(O)=C/C1CC1)B(O)O | 30.0 ± 0.9 |